Computed activation energies (gas phase, electronic energies; relative to separate molecules; closed-shell steps only; machine-learned potential)

# C=C(F)ONC
  C=N.CC(=O)F   barrier 21.4 ± 0.5 kcal/mol
  C#CONC.F   barrier 74.8 ± 0.4 kcal/mol

* * *

# N#CCCC(=O)[O-]
  N#CC/C=C(\[O-])O   barrier 53.6 ± 0.5 kcal/mol

* * *

# CC(S)N1BC1
  BC/N=C(\C)S   barrier 28.4 ± 0.4 kcal/mol
  B=NC.CC=S   barrier 41.9 ± 0.5 kcal/mol
  C/C=N\BCS   barrier 45.0 ± 2.1 kcal/mol
  CC([S-])[NH+]1BC1   barrier 46.3 ± 0.4 kcal/mol
  C[BH-]=NC(C)=[SH+]   barrier 51.4 ± 0.5 kcal/mol
  [CH2-]N1B[SH+]C1C   barrier 51.5 ± 0.4 kcal/mol
  C=NBC(C)S   barrier 74.3 ± 2.1 kcal/mol

* * *

# OCC1CNSCO1
  O/C=C\CNSCO   barrier 78.0 ± 0.6 kcal/mol
  C=C1CNSCO1.O   barrier 83.9 ± 0.6 kcal/mol
  OC/C=C/NSCO   barrier 85.5 ± 0.6 kcal/mol
  C1COCSN1.C=O   barrier 114.7 ± 0.6 kcal/mol

* * *

# C=C1C[C@H](O)[C@@H](N)[C@@H]1[SiH3]
  C/C(=C/[SiH3])CC(O)C=N   barrier 54.1 ± 0.7 kcal/mol
  C=C(C)[C@@H]([SiH3])[C@H](N)C=O   barrier 86.4 ± 0.6 kcal/mol
  C=C(CC=O)C([SiH3])CN   barrier 87.0 ± 0.6 kcal/mol
  C=C(CCO)C([SiH3])C=N   barrier 100.2 ± 0.7 kcal/mol

* * *

# C[C@H](F)[Si@@]1(F)CO[C@H]1O
  C[C@H](F)[Si@](F)(C=O)CO   barrier 40.8 ± 0.6 kcal/mol

* * *

# CC#C/C(CN)=N\CC
  CC=C=C(CN)/N=C\C   barrier 45.9 ± 0.7 kcal/mol
  CC=C=C(CN)/N=C/C   barrier 46.0 ± 0.6 kcal/mol
  C=N.CC=C=C=NCC   barrier 58.0 ± 0.6 kcal/mol
  C=NC(=C=C(C)C)CN   barrier 77.0 ± 0.6 kcal/mol
  CC/N=C1\C=C(C)NC1   barrier 80.0 ± 2.1 kcal/mol
  CCNC1=C=C(C)NC1   barrier 86.2 ± 0.6 kcal/mol

* * *

# C=C(Cl)CO.N=CSN=C=O
  N=CS/N=C(/O)C/C(Cl)=C/O   barrier 38.1 ± 0.8 kcal/mol
  C=C(Cl)COC(N)SN=C=O   barrier 41.9 ± 0.8 kcal/mol
  N=CSN(C=O)C/C(Cl)=C/O   barrier 54.6 ± 0.8 kcal/mol